Computed reactions, easiest found (electronic energies, gas phase; products apart; ±3 kJ/mol)

From N#COC1=CCOC1O

| product | reaction energy (kJ/mol) | barrier (kJ/mol) | kind |
|---|---|---|---|
| N#CO/C(C=O)=C/CO | +34 | 193 |  |
| C=CC(OC#N)C(=O)O | -68 | 266 |  |
| N#COc1ccoc1.O | +9 | 278 | loss of water |
| C=CC(O)(C=O)OC#N | -6 | 286 |  |
| N=C1OC2=CCOC2O1 | -36 | 289 |  |
| N#CO/C=C/COC=O | -29 | 315 |  |
| N=C=O.OC1C#CCO1 | +286 | 330 | loss of isocyanic acid |